Lowest calculated barriers found (gas phase, electronic energies; ±3 kJ/mol)

Start: C=CC(F)/C(=C/C)OC

| product | barrier (kJ/mol) | reaction energy (kJ/mol) |
|---|---|---|
| CO[C@]12[C@@H](C)C[C@H]1[C@H]2F | 195 | 50 |